Loss of methylamine, calculated barrier and reaction energy (electronic energies, gas phase; products apart; closed-shell steps only; from a machine-learned potential)

barrier, reaction energy in kcal/mol
CN[C@H](O)N=C=C1OC[C@@H]1C → CC1COC1=C=NC=O.CN: 38 ± 1, 12 ± 1
C[C@](Cl)(/C=N/F)[C@@H](N)CN → CC(Cl)(C=N)/C=N/F.CN: 79 ± 2, 23 ± 1
CNC1(C(N)=O)CCN1 → CN.NC(=O)C1=NCC1: 58 ± 1, 21 ± 1
CN[C@H](N)[C@@](O)(Br)OC → CN.COC(O)(Br)C=N: 57 ± 1, 18 ± 1
CNC1(C)C=C1N → CC1=CC1=N.CN: 42 ± 1, 16 ± 1
CNN(C)C/C(C)=C/O → C=NC/C(C)=C/O.CN: 71 ± 1, -3 ± 1